Computed reactions, easiest found (electronic energies, gas phase; relative to separate molecules; products apart, ions in contact; closed-shell steps only; machine-learned potential)

Start: C=NC(C)(C)B=CC#N

| product | barrier (kcal/mol) | reaction energy (kcal/mol) | kind |
|---|---|---|---|
| CC(C)=NCB=CC#N | 39.7 ± 2.1 | -6.4 ± 0.6 | [1,3] shift of a group |

* * *

Start: OC1=NC1

| product | barrier (kcal/mol) | reaction energy (kcal/mol) | kind |
|---|---|---|---|
| [CH2-][N+]#CO | 40.9 ± 0.3 | 15.2 ± 0.3 | ring opening |
| N#CCO | 62.3 ± 2.0 | -31.0 ± 0.3 |  |
| O=C1CN1 | 62.9 ± 0.3 | -8.0 ± 0.3 | [1,3] hydrogen shift |

* * *

Start: CC(C)C1(C)CCN1C

| product | barrier (kcal/mol) | reaction energy (kcal/mol) | kind |
|---|---|---|---|
| C=C(C)C(C)C.C=NC | 60.9 ± 2.1 | 15.3 ± 0.6 | retro-[2+2] cycloaddition |
| C=C(C(C)C)N(C)CC | 99.1 ± 0.7 | -3.2 ± 0.6 |  |

* * *

Start: FB(F)F.N#CCC(N)=O

| product | barrier (kcal/mol) | reaction energy (kcal/mol) | kind |
|---|---|---|---|
| F.O=C1C/C(=N/B(F)F)N1 | 47.3 ± 0.7 | 33.8 ± 0.7 |  |
| C=C=[NH+][B-](F)(F)F.N=C=O | 53.5 ± 0.7 | 29.5 ± 0.7 |  |
| [NH3+]C(=O)C=C=N[B-](F)(F)F | 59.8 ± 0.7 | 15.0 ± 0.7 | addition |
| NC(=O)C1C=[N+]1[B-](F)(F)F | 81.6 ± 2.2 | 30.8 ± 0.7 |  |
| NC(=O)C=C=[NH+][B-](F)(F)F | 82.9 ± 0.7 | 12.1 ± 0.7 | addition |

* * *

Start: Br.COCCC#N

| product | barrier (kcal/mol) | reaction energy (kcal/mol) | kind |
|---|---|---|---|
| COCCC(=N)Br | 27.8 ± 0.5 | -5.0 ± 0.5 | addition |
| CO.N#CCCBr | 53.6 ± 0.5 | -2.7 ± 0.5 |  |
| CC#N.COCBr | 59.1 ± 0.5 | 0.2 ± 0.5 |  |
| COC(Br)CC#N.[H][H] | 63.9 ± 0.5 | 12.8 ± 0.5 |  |
| COCC=C=NBr.[H][H] | 84.7 ± 2.1 | 62.8 ± 0.5 |  |

* * *

Start: C=C(C)C(C)(CCl)OC

| product | barrier (kcal/mol) | reaction energy (kcal/mol) | kind |
|---|---|---|---|
| C=O.CC(C)=C(C)CCl | 47.2 ± 0.6 | 10.4 ± 0.7 | loss of formaldehyde |
| C#CC.C=C(C)[OH+]C.[Cl-] | 107.7 ± 0.6 | 88.9 ± 0.6 |  |

* * *

Start: C=C(Cl)CCl.CN1C(=O)C1Cl

| product | barrier (kcal/mol) | reaction energy (kcal/mol) | kind |
|---|---|---|---|
| CN1[C@H](Cl)[C@@]1(O)C/C(Cl)=C/Cl | 33.7 ± 0.8 | -19.1 ± 0.8 | addition |
| CN1[C@H](Cl)[C@H]1OC/C(Cl)=C/Cl | 50.0 ± 0.8 | -4.9 ± 0.8 | addition |

* * *

Start: CS(=O)(=O)CC#N.[SiH4]

| product | barrier (kcal/mol) | reaction energy (kcal/mol) | kind |
|---|---|---|---|
| C[SH](=O)(CC#N)O[SiH3] | 43.5 ± 0.6 | 18.0 ± 0.6 | addition |
| CS(=O)(=O)C/C=N/[SiH3] | 52.9 ± 0.6 | -24.5 ± 0.6 | addition |
| C#N.C=S(C)(=O)O[SiH3] | 53.6 ± 0.6 | 16.2 ± 0.6 |  |
| CS(=O)(=O)C([SiH3])C#N.[H][H] | 71.4 ± 0.6 | 3.5 ± 0.6 |  |

* * *

Start: C=CC(=C)C.N#CCCO

| product | barrier (kcal/mol) | reaction energy (kcal/mol) | kind |
|---|---|---|---|
| CC1=CCN=C(CCO)C1 | 33.1 ± 0.7 | -21.9 ± 0.7 | [4+2] cycloaddition |
| C=CC(C)(C)OCCC#N | 47.8 ± 0.7 | -12.7 ± 0.7 | addition |
| C=C(C)C(C)OCCC#N | 50.2 ± 0.7 | -15.6 ± 0.7 | addition |
| C=CC(C)COCCC#N | 61.6 ± 0.7 | -9.7 ± 0.7 | addition |

* * *

Start: C#C[SiH2]C1=CON1

| product | barrier (kcal/mol) | reaction energy (kcal/mol) | kind |
|---|---|---|---|
| C#C[SiH2]C(=N)C=O | 19.3 ± 0.5 | -55.4 ± 0.5 | ring opening |
| C#C[SiH]1[NH2+]/C1=C/[O-] | 44.2 ± 0.5 | -29.9 ± 0.5 |  |
| C#C[SiH2]C1[C]NO1 | 50.3 ± 0.5 | 31.2 ± 0.5 | [1,2] shift of a group |
| C#C[SiH2]C1[C]ON1 | 62.8 ± 0.5 | 37.1 ± 0.5 | [1,2] hydrogen shift |

* * *

Start: CC[C@H](CBr)[C@H]1NCN1OC

| product | barrier (kcal/mol) | reaction energy (kcal/mol) | kind |
|---|---|---|---|
| C=NOC.CCC(C=N)CBr | 47.2 ± 2.1 | -0.2 ± 0.8 | retro-[2+2] cycloaddition |

* * *

Start: CBC(=N)C(C)(Cl)CC

| product | barrier (kcal/mol) | reaction energy (kcal/mol) | kind |
|---|---|---|---|
| CBCl.CCC(C)=C=N | 19.8 ± 0.6 | 4.2 ± 0.6 |  |
| C[BH2-][N+]#CC(C)(Cl)CC | 40.5 ± 0.6 | 3.6 ± 0.6 |  |
| CC[C@](C)(Cl)[C@H]1NB1C | 41.1 ± 0.6 | -11.9 ± 0.6 |  |
| CC[C@](C)(Cl)[C@@H]1NB1C | 53.1 ± 0.7 | -11.8 ± 0.6 |  |
| C=C.CB/C(N)=C(/C)Cl | 58.2 ± 0.6 | 28.9 ± 0.6 | loss of ethylene |